Computed reactant, transition state and product (gas phase, electronic energies; ±0.6 kcal/mol)

NOCC(=O)SSCF → NOCC(=S)OSCF ([1,3] shift of a group)

Reactant (Å):
N 0.739 3.403 0.667
O 0.595 2.167 -0.049
C -0.356 1.397 0.638
C -0.625 0.147 -0.177
O -0.638 0.089 -1.368
S -0.973 -1.253 0.924
S -1.556 -2.688 -0.388
C 0.013 -3.461 -0.789
F 0.758 -2.718 -1.668
H 0.628 4.105 -0.056
H 1.721 3.421 0.926
H -1.303 1.937 0.742
H -0.006 1.128 1.639
H -0.237 -4.412 -1.257
H 0.594 -3.608 0.118

Transition state (Å), 46.3 kcal/mol above it:
N 0.881 3.016 0.923
O 0.732 1.639 0.545
C -0.501 1.205 1.066
C -0.717 -0.225 0.630
O -0.166 -0.668 -0.391
S -1.743 -1.233 1.491
S -1.054 -2.694 -0.414
C 0.097 -2.743 -1.785
F -0.299 -2.009 -2.875
H 1.033 3.490 0.039
H 1.773 3.035 1.407
H -1.328 1.802 0.668
H -0.521 1.277 2.154
H 0.074 -3.805 -2.053
H 1.097 -2.434 -1.501

Product (Å), at 24.5 kcal/mol:
N 0.992 2.730 0.818
O 0.705 1.334 0.641
C -0.579 1.108 1.184
C -0.979 -0.326 0.947
O -0.454 -0.795 -0.179
S -1.987 -1.159 1.911
S -0.882 -2.393 -0.572
C 0.206 -2.433 -1.969
F -0.301 -1.790 -3.078
H 1.174 3.058 -0.125
H 1.889 2.730 1.291
H -1.319 1.749 0.697
H -0.601 1.306 2.254
H 0.337 -3.490 -2.206
H 1.156 -1.972 -1.710

Changing bonds at start, saddle and product (Å; atoms numbered as listed): S6–S7 2.03, 2.50, 2.98; O5–S7 3.08, 2.21, 1.70